Calculated reactions and barriers (electronic energies, gas phase; products apart)

reactant: O=[C:3]([CH:1](O)/C=C\C(S)=[O:2])[OH:4]
product: O/[CH:1]=C/C=C(/S)[OH:2].O=[C:3]=[O:4]
bonds: broken C1–C3, O4–H5; formed O2–H5
reaction energy: 33 ± 3 kJ/mol
barrier: 129 ± 3 kJ/mol

reactant: O=C(O)C(O)/C=C\C(=[O:1])[SH:2]
product: O=C(O)C(O)/C=C\C([OH:1])=[S:2]
bonds: broken S2–H3; formed O1–H3
reaction energy: 21 ± 3 kJ/mol
barrier: 142 ± 3 kJ/mol

reactant: O=C(O)[CH:1](O)/C=C\C(S)=[O:2]
product: O=C(O)/[C:1](O)=C\C=C(\S)[OH:2]
bonds: broken C1–H3; formed O2–H3
reaction energy: 43 ± 3 kJ/mol
barrier: 145 ± 3 kJ/mol

reactant: O=C(S)/[CH:2]=C\[CH:1](O)[C:3](=O)[OH:4]
product: O=C(S)[CH2:2]/C=[CH:1]/O.O=[C:3]=[O:4]
bonds: broken C1–C3, O4–H5; formed C2–H5
reaction energy: -22 ± 3 kJ/mol
barrier: 177 ± 3 kJ/mol

reactant: OC(/[CH:1]=C\C(S)=[O:2])[C:3](O)=[O:4]
product: O[C@H]1[C@@H:1]2C=C(S)[O:2][C@@:3]1(O)[O:4]2
bonds: formed C1–O4, O2–C3
reaction energy: 169 ± 3 kJ/mol
barrier: 232 ± 3 kJ/mol

reactant: O=C(O)C(O)/[CH:1]=[CH:2]\C(=O)[SH:3]
product: O=C(O)[C@@H](O)[CH2:1][C@@H:2]1C(=O)[S:3]1
bonds: broken S3–H4; formed C1–H4, C2–S3
reaction energy: 29 ± 3 kJ/mol
barrier: 251 ± 9 kJ/mol